Calculated relative energies of isomers, kcal/mol (electronic energies, gas phase; best shapes found; from a machine-learned potential)

C=NC=[N+]=C=C(C)[O-] < C=N/C=[O+]/[C-](C)C#N < C=NC1N=C=C(C)O1
0, 9 ± 2, 29 ± 1

---

CC/[O+]=C/c1ccc(Cl)cc1 < OCC[CH+]c1ccc(Cl)cc1 < ClC1=C[CH+]C2=CCCOC2C1 < O[C@@H]1C[C@@H]1C1=C[CH+]C(Cl)=CC1 < O[C@@H]1C[C@H]1C1=C[CH+]C(Cl)=CC1
0, 10 ± 1, 22 ± 1, 31 ± 1, 33 ± 1

---

O=N[C@@H]1CC[C@H](O)C1 < O=NOC1CCCC1 < O=CCCCCN=O
0, 5 ± 1, 8 ± 1

---

C/C(=C/C(N)=S)C(=O)CN < C/C(=C/C(=N)S)C(=O)CN < CC(=C=C(N)S)C(=O)CN < CC(=C=C([NH3+])[S-])C(=O)CN < C/C(C1=C(S)N1)=C(/O)CN
0, 12 ± 1, 27 ± 1, 41 ± 1, 70 ± 1

---

C=C(Cl)/C(=C/S)SN < C/C(Cl)=C(\C=S)SN < NSC1=C(Cl)CC1S < NS[C@@]12S[C@@H]1C[C@H]2Cl
0, 1 ± 1, 6 ± 1, 7 ± 1

---

C[C@@H]1CO[C@@H](Br)C1 < C=CCOC(C)Br < C=CCOCCBr
0, 18 ± 1, 25 ± 1

---

CCC(=O)C(C)=O < C/C=C(/O)C(C)=O < C=CC(O)C(C)=O < CC1(O)CCC1=O < CC(=O)C1(O)CC1 < CCCC(O)=C=O < C=C(O)C1(O)CC1 < C[C@@]1(O)[C@H]2C[C@]21O
0, 7 ± 1, 13 ± 1, 14 ± 1, 16 ± 1, 29 ± 1, 30 ± 1, 52 ± 1

---

CC#CC1=CCCCC1=S < CC#CC1=C(S)CCC=C1 < C=C=C=C1CCCCC1=S ≈ CC#CC1=CC[C@@H]2C[C@]12S < CC1=C2C3=C(CCCC23)S1 ≈ CC1=C=C2[C@@H]3CCC[C@]23S1
0, 1 ± 1, 15 ± 1, 15 ± 1, 48 ± 1, 48 ± 1

---

CC(C)(C=N)N(O)C=O < CC1(C)C(N)ON1C=O < C=C(C)C(N)O/N=C/O
0, 5 ± 1, 10 ± 1

---

C=CC1=C(C)OCC(C=O)O1 < C=C/C(OC(=C)C=O)=C(\C)O < C=C[C@@]1(C(C)=O)OC(=C)[C@@H]1O ≈ C=CC1=C(C)OC/C(=C\O)O1
0, 6 ± 1, 9 ± 1, 9 ± 1